Calculated start, saddle point and product (electronic energies, gas phase; ±3 kJ/mol)

C=NCC.C[O-] → C=N[CH-]C.CO (hydrogen transfer between molecules)

16
reactant, positions in Å
C 1.94 1.60 1.14
N 1.00 1.70 0.30
C 0.04 0.62 0.24
C -1.36 1.16 0.04
H 2.03 0.76 1.83
H 2.71 2.38 1.19
H 0.09 0.01 1.16
H 0.29 -0.06 -0.61
H -2.05 0.32 -0.09
H -1.70 1.77 0.88
H -1.40 1.76 -0.87
C -0.37 -2.45 -1.03
O 0.30 -1.53 -1.75
H -0.76 -2.08 -0.04
H 0.22 -3.36 -0.76
H -1.29 -2.85 -1.53

16
transition state, 25 kJ/mol above the reactant
C 1.98 1.39 1.03
N 0.93 1.56 0.32
C -0.11 0.62 0.34
C -1.46 1.24 0.04
H 2.09 0.55 1.73
H 2.81 2.08 0.93
H -0.13 0.04 1.28
H 0.14 -0.32 -0.69
H -2.23 0.47 -0.05
H -1.81 1.96 0.80
H -1.42 1.77 -0.91
C -0.23 -2.34 -0.94
O 0.28 -1.19 -1.51
H -0.73 -2.14 0.03
H 0.55 -3.10 -0.72
H -0.97 -2.84 -1.58

16
product, +16 kJ/mol relative to the reactant
C 2.05 1.37 1.11
N 0.94 1.52 0.44
C -0.12 0.68 0.53
C -1.46 1.23 0.12
H 2.20 0.54 1.82
H 2.89 2.02 0.90
H -0.14 0.01 1.40
H 0.20 -0.43 -0.93
H -2.18 0.43 -0.04
H -1.91 1.93 0.85
H -1.36 1.78 -0.82
C -0.30 -2.30 -1.04
O 0.20 -1.14 -1.64
H -0.83 -2.07 -0.10
H 0.50 -3.01 -0.79
H -1.00 -2.80 -1.71

Bond lengths, start to saddle to product (Å; atoms in order): C3–H8 1.12, 1.42, 1.87; H8–O13 1.85, 1.20, 1.01


C=CC(S)(CC)PC → CC[C@@]1(S)[C@H](C)P1C

21
reactant, positions in Å
C -1.76 1.19 -1.82
C -0.76 0.98 -0.96
C -0.51 -0.24 -0.12
S -1.90 -1.41 -0.11
C -0.16 0.22 1.32
C 0.27 -0.88 2.27
P 0.89 -1.29 -0.83
C 2.30 -0.10 -0.78
H -1.81 2.11 -2.37
H -2.53 0.45 -1.99
H -0.02 1.76 -0.84
H -2.84 -0.51 0.21
H 0.62 0.98 1.24
H -1.05 0.73 1.71
H 0.44 -0.46 3.27
H 1.20 -1.35 1.95
H -0.48 -1.65 2.35
H 0.53 -1.09 -2.17
H 3.12 -0.54 -1.34
H 2.06 0.88 -1.20
H 2.63 0.02 0.25

21
transition state, 232 kJ/mol above the reactant
C -1.02 0.68 -2.18
C -0.88 1.00 -0.80
C -0.60 -0.18 0.06
S -2.05 -1.31 0.14
C -0.12 0.21 1.46
C 0.40 -0.95 2.31
P 0.70 -1.26 -0.91
C 2.03 -0.00 -0.88
H -0.93 1.49 -2.90
H -1.82 -0.01 -2.42
H -0.66 2.00 -0.44
H -2.92 -0.39 0.59
H 0.67 0.96 1.34
H -0.94 0.70 1.97
H 0.71 -0.59 3.29
H 1.25 -1.44 1.84
H -0.38 -1.70 2.45
H -0.12 -0.19 -2.26
H 2.82 -0.30 -1.57
H 1.65 0.98 -1.16
H 2.47 0.08 0.12

21
product, -32 kJ/mol relative to the reactant
C -1.25 0.33 -2.43
C -0.25 0.35 -1.30
C -0.53 -0.26 0.05
S -1.98 -1.32 0.20
C -0.22 0.55 1.29
C 0.15 -0.30 2.50
P 0.78 -1.14 -0.94
C 2.36 -0.39 -0.35
H -2.06 1.04 -2.25
H -1.69 -0.66 -2.56
H 0.30 1.28 -1.22
H -2.91 -0.35 0.13
H 0.59 1.24 1.06
H -1.09 1.16 1.53
H 0.37 0.33 3.36
H 1.03 -0.91 2.29
H -0.67 -0.97 2.76
H -0.77 0.61 -3.37
H 3.07 -0.44 -1.17
H 2.27 0.64 -0.03
H 2.76 -0.99 0.47

Bond lengths, start to saddle to product (Å; atoms in order): P7–H18 1.41, 1.91, 3.37; C1–H18 3.25, 1.25, 1.09; C2–P7 2.81, 2.76, 1.85


CN[C@]1(O)OC[C@@H]1N(C)O → CNC(=O)C(CO)N(C)O

22
reactant, positions in Å
C 1.01 1.89 -1.88
N 0.85 0.80 -0.92
C -0.44 0.24 -0.87
O -0.70 -0.36 -2.09
O -1.54 1.16 -0.56
C -1.70 0.58 0.76
C -0.75 -0.56 0.42
N 0.36 -0.75 1.33
C 1.20 -1.86 0.88
O -0.26 -1.19 2.56
H 0.86 1.50 -2.88
H 2.03 2.26 -1.81
H 0.31 2.71 -1.71
H 1.13 1.07 0.01
H -1.65 -0.36 -2.20
H -1.32 1.23 1.54
H -2.73 0.31 0.96
H -1.26 -1.50 0.18
H 2.02 -1.98 1.58
H 1.59 -1.60 -0.10
H 0.63 -2.79 0.82
H 0.09 -0.57 3.21

22
transition state, 97 kJ/mol above the reactant
C 1.31 1.75 -1.93
N 0.84 0.88 -0.87
C -0.29 0.21 -0.93
O -0.82 -0.04 -2.11
O -2.12 1.11 -0.50
C -1.88 0.42 0.68
C -0.76 -0.54 0.30
N 0.32 -0.68 1.27
C 1.17 -1.83 0.97
O -0.29 -1.02 2.53
H 1.13 1.27 -2.89
H 2.38 1.91 -1.80
H 0.78 2.70 -1.90
H 1.23 0.95 0.06
H -1.76 0.23 -1.82
H -1.50 1.09 1.47
H -2.76 -0.10 1.09
H -1.14 -1.52 -0.03
H 1.97 -1.89 1.70
H 1.59 -1.70 -0.02
H 0.59 -2.76 0.99
H -0.25 -0.20 3.02

22
product, -106 kJ/mol relative to the reactant
C 1.71 1.61 -1.84
N 1.06 0.81 -0.82
C -0.12 0.21 -1.04
O -0.69 0.23 -2.13
O -2.89 0.64 -0.41
C -1.91 0.51 0.59
C -0.79 -0.45 0.16
N 0.19 -0.69 1.22
C 0.99 -1.87 0.91
O -0.54 -1.05 2.41
H 1.61 1.10 -2.80
H 2.76 1.71 -1.59
H 1.25 2.60 -1.93
H 1.39 0.82 0.13
H -2.44 0.65 -1.26
H -1.46 1.48 0.85
H -2.40 0.11 1.47
H -1.25 -1.38 -0.19
H 1.72 -2.02 1.70
H 1.51 -1.71 -0.03
H 0.36 -2.76 0.83
H -0.32 -0.34 3.02

Bond lengths, start to saddle to product (Å; atoms in order): C3–O5 1.46, 2.09, 2.87; O4–H15 0.96, 1.02, 2.00; O5–H15 2.24, 1.63, 0.97